Easiest reactions found, calculated (gas phase, no zero-point energy; reactants and products apart; closed-shell steps only)

reactant: C=C(C#N)C1=NNCC(=S)O1
product: N#CC1=C2OC(=S)CNN2C1
barrier: 51.9 ± 0.8 kcal/mol
reaction energy: +32.0 ± 0.8 kcal/mol

reactant: C=C(C#N)C1=NNCC(=S)O1
product: C=C(C#N)C1=NN2CC2(S)O1
barrier: 62.9 ± 0.8 kcal/mol
reaction energy: +23.4 ± 0.8 kcal/mol

reactant: C=C(C#N)C1=NNCC(=S)O1
product: C=C(C#N)C(=O)N=N.C=C=S
barrier: 65.3 ± 0.8 kcal/mol
reaction energy: +44.7 ± 0.8 kcal/mol

reactant: C=C(C#N)C1=NNCC(=S)O1
product: C=C(C#N)C1=[O+]C([S-])CN=N1
barrier: 73.0 ± 2.1 kcal/mol
reaction energy: +53.9 ± 2.2 kcal/mol

reactant: C=C(C#N)C1=NNCC(=S)O1
product: C=C(C#N)C1=[NH+]NC=C([S-])O1
barrier: 76.2 ± 0.8 kcal/mol
reaction energy: +44.7 ± 2.2 kcal/mol

reactant: C=C(C#N)C1=NNCC(=S)O1
product: C=C(C#N)C(=O)/N=N\CC=S
barrier: 82.1 ± 0.8 kcal/mol
reaction energy: +28.6 ± 0.8 kcal/mol

reactant: CN(O)C1(N)CCNC1
product: C=NC1(N)CCNC1.O
barrier: 58.8 ± 0.6 kcal/mol
reaction energy: -19.0 ± 0.6 kcal/mol

reactant: CN(O)C1(N)CCNC1
product: CN(O)C1=CCNC1.N
barrier: 74.7 ± 0.6 kcal/mol
reaction energy: +18.8 ± 0.7 kcal/mol

reactant: CN[C@@H](N)[C@@H](C)N[C@@H](O)SC
product: CN[C@@H](N)[C@@H](C)NC=O.CS
barrier: 35.8 ± 0.8 kcal/mol
reaction energy: 0.0 ± 0.8 kcal/mol

reactant: CN[C@@H](N)[C@@H](C)N[C@@H](O)SC
product: CN[C@@H](N)[C@@H](C)N.CSC=O
barrier: 40.8 ± 0.8 kcal/mol
reaction energy: +8.8 ± 0.8 kcal/mol

reactant: CN[C@@H](N)[C@@H](C)N[C@@H](O)SC
product: CN.CS[C@H](O)N[C@H](C)C=N
barrier: 60.5 ± 0.8 kcal/mol
reaction energy: +20.7 ± 0.8 kcal/mol

reactant: CN[C@@H](N)[C@@H](C)N[C@@H](O)SC
product: CNC=N.C[CH-][NH2+]C(O)SC
barrier: 84.1 ± 0.8 kcal/mol
reaction energy: +84.1 ± 0.8 kcal/mol

reactant: CC(O)NC(C)(C)N
product: CC(C)(N)N.CC=O
barrier: 41.9 ± 0.6 kcal/mol
reaction energy: +15.5 ± 0.6 kcal/mol

reactant: CC(O)NC(C)(C)N
product: C/C=N/C(C)(C)N.O
barrier: 50.8 ± 0.6 kcal/mol
reaction energy: +13.1 ± 0.6 kcal/mol

reactant: CC(O)NC(C)(C)N
product: CC(C)=NC(C)O.N
barrier: 54.8 ± 0.6 kcal/mol
reaction energy: +14.7 ± 0.6 kcal/mol

reactant: CC(O)NC(C)(C)N
product: CC(C)=N.CC(N)O
barrier: 64.5 ± 0.6 kcal/mol
reaction energy: +16.3 ± 0.6 kcal/mol

reactant: CC(O)NC(C)(C)N
product: C=CO.CC(C)(N)N
barrier: 74.6 ± 0.6 kcal/mol
reaction energy: +24.8 ± 0.6 kcal/mol

reactant: CC(O)NC(C)(C)N
product: CC(=O)NC(C)(C)N.[H][H]
barrier: 75.8 ± 0.6 kcal/mol
reaction energy: +8.2 ± 0.6 kcal/mol

reactant: CC(C)=C(C)OPN
product: CC(=O)C(C)C.N=P
barrier: 42.3 ± 0.6 kcal/mol
reaction energy: +34.0 ± 0.6 kcal/mol

reactant: CC(C)=C(C)OPN
product: CC(C)=C(C)O.N=P
barrier: 57.3 ± 0.6 kcal/mol
reaction energy: +44.9 ± 0.6 kcal/mol

reactant: CC(C)=C(C)OPN
product: CC1OPNC1(C)C
barrier: 75.8 ± 0.7 kcal/mol
reaction energy: -9.0 ± 0.6 kcal/mol

reactant: O=C=C(Cl)C1(F)OCO1
product: O=C(F)C(Cl)=C1OCO1
barrier: 28.5 ± 0.6 kcal/mol
reaction energy: -13.3 ± 0.6 kcal/mol

reactant: O=C=C(Cl)C1(F)OCO1
product: O=C1OCOC(F)=C1Cl
barrier: 31.4 ± 0.6 kcal/mol
reaction energy: -32.3 ± 0.6 kcal/mol

reactant: O=C=C(Cl)C1(F)OCO1
product: C=O.O=C=C(Cl)C(=O)F
barrier: 37.2 ± 0.6 kcal/mol
reaction energy: -7.6 ± 0.6 kcal/mol

reactant: C=C(N)S
product: C=C([NH3+])[S-]
barrier: 34.2 ± 0.3 kcal/mol
reaction energy: +21.5 ± 0.3 kcal/mol

reactant: C=C(N)S
product: CC(N)=S
barrier: 42.3 ± 0.3 kcal/mol
reaction energy: -16.8 ± 0.3 kcal/mol

reactant: C=C(N)S
product: CC(=N)S
barrier: 59.8 ± 0.3 kcal/mol
reaction energy: -6.7 ± 0.3 kcal/mol

reactant: C=C(N)S
product: C=C=N.S
barrier: 64.6 ± 0.3 kcal/mol
reaction energy: +25.8 ± 0.3 kcal/mol

reactant: C=C(N)S
product: C=C([NH-])[SH2+]
barrier: 68.5 ± 0.3 kcal/mol
reaction energy: +63.2 ± 0.3 kcal/mol

reactant: C=C(N)S
product: C#CN.S
barrier: 75.2 ± 0.3 kcal/mol
reaction energy: +39.9 ± 0.3 kcal/mol

reactant: CC(C)=C(F)Cl.CNCCCP
product: CNCCCPC(C)(C)C(F)Cl
barrier: 48.2 ± 2.2 kcal/mol
reaction energy: -24.8 ± 0.8 kcal/mol

reactant: CC(C)=C(F)Cl.CNCCCP
product: CNC(F)(Cl)C(C)(C)CCCP
barrier: 79.5 ± 0.8 kcal/mol
reaction energy: -32.1 ± 0.8 kcal/mol